Isomers by computed energy, kcal/mol (electronic energies, gas phase; best shapes found; machine-learned potential)

C=C[C@]12C[C@@]1(CC)CCN2 < C=C=C1NCCC1(C)CC < C=C[C-]1[NH+]=CCC1(C)CC < C=C=C(N=C)C(C)(C)CC
0.0, 3.4 ± 0.7, 13.8 ± 0.7, 17.6 ± 0.7

---

CC#CC(=O)/C=C\O < CC#C/C(O)=C/C=O < C=C=C=C(O)CC=O < C/C=C1/O/C1=C\C=O
0.0, 0.5 ± 0.3, 23.6 ± 0.3, 29.0 ± 0.3

---

S/N=C1/CNCO1 < C=NC/C(O)=N/S < SNC1=CNCO1 < OCNCC#[N+][S-]
0.0, 6.1 ± 0.5, 15.6 ± 0.5, 22.0 ± 0.5

---

C[C@H]1C(=O)OC[C@H]1C < CC1=C(O)OCC1C < CC(=C=O)C(C)CO < C[C@H]1[C@H](O)[C@@]1(C)C=O
0.0, 23.6 ± 0.3, 33.3 ± 0.3, 37.1 ± 0.3